Calculated reaction path (gas phase, electronic energies; machine-learned potential, ±0.7 kcal/mol)

CCC(N)CCCN → CC/C=C/CCN.N (loss of ammonia)

24
reactant, positions in Å
C -2.60 -1.31 0.97
C -1.40 -1.68 0.11
C -0.59 -0.47 -0.36
N 0.32 -0.94 -1.42
C 0.22 0.13 0.78
C 0.67 1.58 0.60
C 1.54 1.86 -0.62
N 2.74 1.04 -0.77
H -3.16 -2.20 1.25
H -3.27 -0.65 0.43
H -2.30 -0.81 1.89
H -0.73 -2.35 0.65
H -1.75 -2.23 -0.77
H -1.30 0.28 -0.73
H 0.68 -0.16 -1.97
H -0.19 -1.52 -2.07
H 1.08 -0.52 0.95
H -0.38 0.09 1.69
H -0.21 2.23 0.56
H 1.22 1.88 1.50
H 0.94 1.76 -1.53
H 1.85 2.91 -0.60
H 3.37 1.21 0.00
H 2.50 0.06 -0.75

24
transition state, 70.3 kcal/mol above the reactant
C -2.72 -0.90 0.72
C -1.61 -1.56 -0.08
C -0.53 -0.55 -0.43
N 0.51 -1.24 -1.36
C 0.37 -0.14 0.71
C 0.58 1.36 0.84
C 1.42 1.94 -0.30
N 2.78 1.40 -0.38
H -3.49 -1.62 1.00
H -3.19 -0.10 0.14
H -2.32 -0.45 1.63
H -1.16 -2.37 0.50
H -2.03 -2.00 -0.99
H -0.95 0.27 -1.01
H 0.80 -0.66 -2.14
H 0.27 -2.17 -1.68
H 1.22 -1.12 -0.47
H 0.04 -0.57 1.65
H -0.36 1.93 0.87
H 1.10 1.57 1.78
H 0.92 1.74 -1.26
H 1.48 3.03 -0.23
H 3.38 1.92 0.26
H 2.75 0.46 -0.01

24
product, +8.6 kcal/mol relative to the reactant
C -2.49 -1.89 0.54
C -1.11 -1.73 1.17
C -0.45 -0.46 0.73
N 0.46 -0.44 -2.86
C -0.06 0.52 1.56
C 0.56 1.83 1.16
C 1.02 1.90 -0.29
N 2.13 1.00 -0.64
H -2.95 -2.83 0.84
H -2.41 -1.88 -0.55
H -3.14 -1.07 0.83
H -1.19 -1.74 2.26
H -0.48 -2.58 0.88
H -0.31 -0.35 -0.35
H 1.23 0.12 -2.51
H 0.08 0.04 -3.66
H 0.85 -1.31 -3.19
H -0.22 0.37 2.62
H -0.16 2.63 1.35
H 1.41 2.03 1.82
H 0.19 1.67 -0.95
H 1.34 2.92 -0.52
H 2.98 1.34 -0.20
H 1.95 0.09 -0.24

Bond lengths, start to saddle to product (Å; atoms in order): C3–N4 1.47, 1.56, 3.69; C5–H17 1.09, 1.76, 5.17; N4–H17 2.53, 1.14, 1.01


CCC(C)(N)CB(O)CO → CB(O)CO.CCC(C)=N

26
reactant, positions in Å
C 0.52 2.70 -0.03
C -0.12 1.63 -0.91
C 0.62 0.29 -0.94
C -0.15 -0.67 -1.84
N 1.92 0.51 -1.58
C 0.76 -0.34 0.47
B -0.58 -0.71 1.20
O -1.41 0.27 1.64
C -1.01 -2.20 1.48
O -2.27 -2.20 2.15
H 1.54 2.91 -0.33
H 0.51 2.41 1.02
H -0.04 3.63 -0.12
H -0.17 1.99 -1.94
H -1.14 1.46 -0.56
H -1.16 -0.83 -1.46
H -0.23 -0.26 -2.85
H 0.35 -1.64 -1.90
H 2.40 -0.38 -1.68
H 2.51 1.07 -0.98
H 1.33 0.35 1.10
H 1.38 -1.23 0.36
H -2.17 -0.13 2.08
H -0.25 -2.70 2.09
H -1.07 -2.76 0.53
H -2.56 -3.10 2.31

26
transition state, 68.1 kcal/mol above the reactant
C 0.57 2.63 -0.59
C -0.38 1.51 -0.94
C 0.23 0.28 -1.47
C -0.63 -0.83 -1.94
N 1.51 0.15 -1.51
C 1.38 -0.25 1.55
B -0.05 -0.50 1.71
O -1.02 0.53 1.88
C -0.69 -1.97 1.66
O -1.88 -1.96 0.80
H 1.16 2.96 -1.45
H 1.23 2.33 0.22
H 0.00 3.49 -0.23
H -1.16 1.81 -1.64
H -0.89 1.17 -0.02
H -1.12 -1.24 -1.04
H -1.41 -0.45 -2.60
H -0.06 -1.61 -2.43
H 1.92 -0.75 -1.74
H 2.08 0.78 -0.97
H 1.85 0.71 1.78
H 2.08 -1.07 1.45
H -1.89 0.14 1.95
H -0.99 -2.30 2.66
H 0.02 -2.72 1.28
H -2.35 -2.78 0.94

26
product, +7.8 kcal/mol relative to the reactant
C 0.12 2.53 -0.87
C -0.97 1.54 -1.25
C -0.47 0.16 -1.58
C -1.54 -0.83 -1.97
N 0.77 -0.11 -1.51
C 2.11 0.19 1.79
B 0.66 -0.38 1.71
O -0.41 0.44 1.91
C 0.35 -1.91 1.43
O -1.07 -2.06 1.27
H 0.87 2.60 -1.66
H 0.63 2.21 0.04
H -0.31 3.51 -0.70
H -1.53 1.90 -2.11
H -1.69 1.45 -0.44
H -2.17 -1.04 -1.10
H -2.17 -0.43 -2.75
H -1.10 -1.77 -2.31
H 0.93 -1.08 -1.78
H 2.45 0.38 0.76
H 2.16 1.13 2.33
H 2.81 -0.52 2.23
H -1.22 -0.08 1.82
H 0.71 -2.51 2.28
H 0.88 -2.26 0.54
H -1.29 -3.00 1.24

Changing bonds at start, saddle and product (Å; atoms numbered as listed): C3–C6 1.55, 3.28, 4.24; N5–H20 1.01, 1.01, 2.87; C6–H20 2.67, 2.81, 1.09


C=C1OC=CN=C1C(=O)S → C=C1OC=CN=C1C(O)=S ([1,3] hydrogen shift)

15
reactant, positions in Å
C -1.76 -0.11 1.37
C -0.60 -0.41 0.79
O 0.10 -1.50 1.30
C 1.35 -1.75 0.86
C 1.92 -1.04 -0.12
N 1.23 -0.01 -0.76
C 0.05 0.27 -0.33
C -0.63 1.38 -1.08
O -1.75 1.77 -0.85
S 0.39 2.06 -2.37
H -2.10 -0.70 2.21
H -2.35 0.71 1.00
H 1.81 -2.58 1.37
H 2.92 -1.25 -0.47
H -0.57 2.93 -2.70

15
transition state, 34.1 kcal/mol above the reactant
C -1.75 -0.00 1.22
C -0.56 -0.35 0.71
O 0.07 -1.46 1.29
C 1.31 -1.77 0.90
C 1.96 -1.12 -0.07
N 1.36 -0.08 -0.76
C 0.17 0.28 -0.40
C -0.41 1.38 -1.19
O -1.58 1.84 -0.99
S 0.36 2.20 -2.46
H -2.14 -0.57 2.05
H -2.30 0.82 0.81
H 1.71 -2.61 1.45
H 2.96 -1.39 -0.36
H -1.19 2.61 -2.00

15
product, +6.6 kcal/mol relative to the reactant
C -1.24 0.70 1.45
C -0.34 -0.06 0.82
O 0.16 -1.17 1.49
C 1.22 -1.80 0.95
C 1.74 -1.48 -0.24
N 1.17 -0.47 -1.03
C 0.19 0.17 -0.52
C -0.44 1.24 -1.36
O -1.71 0.96 -1.65
S 0.34 2.58 -1.84
H -1.55 0.47 2.45
H -1.67 1.55 0.94
H 1.59 -2.60 1.58
H 2.59 -2.00 -0.65
H -2.04 1.68 -2.19

Bond lengths, start to saddle to product (Å; atoms in order): S10–H15 1.34, 1.66, 2.57; O9–H15 2.48, 1.32, 0.97